Calculated reactions, lowest barriers found (gas phase, electronic energies; relative to separate molecules)

**C=C=C1SB1S.OC1=COC1F**

| product | reaction energy (kcal/mol) | barrier (kcal/mol) |
|---|---|---|
| C=C(C1=[B-](S)S1)[C@@H]1O[C@H](F)C1=[OH+] | -6.5 ± 2.2 | 16.6 ± 0.9 |
| C=C[C@@]1([C@H]2O[C@@H](F)C2=O)SB1S | -60.2 ± 0.8 | 19.4 ± 0.8 |
| C=C(OC1=CO[C@@H]1F)[C@@H]1SB1S | -32.8 ± 0.8 | 47.9 ± 0.8 |

**CSc1cscn1.O[C@@H]1C[C@@H]1S**

| product | reaction energy (kcal/mol) | barrier (kcal/mol) |
|---|---|---|
| CSC1=N[C@H](S[C@H]2C[C@H]2O)SC1 | -11.2 ± 0.8 | 32.9 ± 0.8 |
| CS[C@@]1(S[C@H]2C[C@H]2O)CSC=N1 | -8.6 ± 0.8 | 45.6 ± 2.2 |
| CS[C@H]1N=CS[C@@H]1O[C@@H]1C[C@@H]1S | 2.4 ± 0.8 | 61.4 ± 0.8 |